Calculated reactions (gas phase, no zero-point energy; relative to separate molecules; closed-shell steps only)

product, barrier (kJ/mol)

Reactions of CN(C=O)C=O.NC1=CCOS1
C/N=C/O[C@H]1COS[C@@]1(N)C=O	163 ± 4
CN(C=O)COC1(N)C=COS1	167 ± 4  (addition)

---

Reactions of CNC(=O)C=C(C)C
C/N=C(/O)C=C(C)C	185 ± 2  ([1,3] hydrogen shift)
C=[NH+]/C([O-])=C\C(C)C	266 ± 3  ([1,5] hydrogen shift)
CNC(O)=C=C(C)C	289 ± 2  ([1,3] hydrogen shift)
COC(=N)C=C(C)C	308 ± 2  ([1,3] shift of a group)
C=C(C)C.CN=C=O	308 ± 2
C/N=C1\OC1C(C)C	326 ± 2
CNC1=CC(C)CO1	332 ± 2

---

Reactions of O=C/C=C/CS.OC1C=NC1
O=C[C@H](/C=C\S)[C@H]1NC[C@H]1O	106 ± 3  (addition)
O=CCC(CS)N1C=C(O)C1	120 ± 3  (addition)
O[C@H]1C=N[C@H]1OC/C=C/CS	158 ± 4  (addition)

---

Reactions of CC#C[C@]1(C)N[C@@H]1CO
CC#C[C-](C)/[NH+]=C\CO	197 ± 3  (ring opening)
CC=C=C(C)N/C=C\O	202 ± 3
CC#C[C-](C)/[NH+]=C/CO	243 ± 9  (ring opening)

---

Reactions of CC(C)=CN=S
C=C(C)/C=N\S	88 ± 9  ([1,5] hydrogen shift)
C=C(C)/C=[NH+]/[S-]	146 ± 9  ([1,4] hydrogen shift)
CC(C)=C=NS	227 ± 9  ([1,3] hydrogen shift)

---

Reactions of C=C1CC(N)(N)C(=S)N1CC
C=C(C)N(CC)C(=S)C(=N)N	240 ± 3
C=C1CC(=N)C(=S)N1CC.N	243 ± 3  (loss of ammonia)
C=C1C=C(N)C(=S)N1CC.N	258 ± 3  (loss of ammonia)
C=C.CC1=NC(=S)C(N)(N)C1	291 ± 3  (loss of ethylene)
C=C(CC(=N)N)N(C=S)CC	347 ± 4
C#CCC(N)(N)C(=S)NCC	441 ± 3

---

Reactions of CCCN(CN)C(OC)OC
CCCN([C]OC)CN.CO	178 ± 3  (loss of methanol)
C=N.CCCNC(OC)OC	295 ± 3
C=NC(OC)OC.CCCN	474 ± 3

---

Reactions of CN(N)C(O)COCO
CNN.O=CCOCO	196 ± 3
C=O.CN(N)C(O)CO	221 ± 3  (loss of formaldehyde)

---

Reactions of CCC1=C(CSC)NCO1
C=[NH+]/C(CSC)=C(\[O-])CC	111 ± 3  (ring opening)
C=C1NCOC1CC.C=S	178 ± 3
C=NC(CSC)C(=O)CC	306 ± 3
CCC1=[O+][CH-]NC1CSC	308 ± 3  (hydrogen shift)
CC=C=C(CSC)NCO	364 ± 3

---

Reactions of C#CPNOC.C=C(C#N)NC
C=C(C/C(C#N)=N\C)PNOC	152 ± 4  (addition)
C=C(C#N)N(C)/C=C/PNOC	170 ± 4  (addition)

---

Reactions of [O-]c1cccc(-c2ccccc2)c1
Oc1[c-]c(-c2ccccc2)ccc1	228 ± 2  ([1,3] hydrogen shift)
Oc1[c-]ccc(-c2ccccc2)c1	236 ± 2  ([1,3] hydrogen shift)
Oc1cccc(-c2[c-]cccc2)c1	374 ± 2  (hydrogen shift)
Oc1c[c-]cc(-c2ccccc2)c1	607 ± 3  ([1,4] hydrogen shift)

---

Reactions of CON(C)C(C)(O)O
CON(C)C(C)=O.O	181 ± 2  (loss of water)
C=NC(C)(O)O.CO	249 ± 2  (loss of methanol)
CC(=O)O.CNOC	272 ± 2  (loss of acetic acid)